Calculated relative energies of isomers, kcal/mol (gas phase, no zero-point energy; best shapes found; from a machine-learned potential, ±0.6 kcal/mol)

isomer,energy
C=C(C)/C(=C/C)C(=O)F,0
C=CC(C(=O)F)=C(C)C,0
CC1=C(C(=O)F)C(C)C1,2
C=C/C(C(=C)C)=C(\O)F,21
C=C(C)[C@]1(F)C(=O)[C@H]1C,42